Lowest calculated barriers found (electronic energies, gas phase; relative to separate molecules; products apart, ions in contact; closed-shell steps only)

From CC(C)C1CCNC[SiH2]1
  C[SiH2]C(CC=N)C(C)C   ΔE 3 ± 1 kcal/mol; Ea = 83 ± 2 kcal/mol
  C=NC[SiH2]C(C)C(C)C   ΔE 13 ± 1 kcal/mol; Ea = 106 ± 1 kcal/mol

From CC1(C(=O)CF)CC1
  C=C(CC)C(=O)CF   ΔE -5 ± 1 kcal/mol; Ea = 71 ± 2 kcal/mol
  C=C(C)CC(=O)CF   ΔE -5 ± 1 kcal/mol; Ea = 75 ± 2 kcal/mol
  CC1CC1.O=C=CF   ΔE 45 ± 1 kcal/mol; Ea = 86 ± 1 kcal/mol
  CC1(CC(=O)F)CC1   ΔE -17 ± 1 kcal/mol; Ea = 90 ± 1 kcal/mol

From CN=C=CCC#CCS
  C/N=C/C1CC1=C=CS   ΔE 5 ± 1 kcal/mol; Ea = 59 ± 1 kcal/mol
  CN=C=CC/C=C1\CS1   ΔE -8 ± 1 kcal/mol; Ea = 61 ± 1 kcal/mol

From CCNC(=N)F.NCS/C=C\F
  CC/N=C(/F)NC(F)CSCN   ΔE -15 ± 1 kcal/mol; Ea = 54 ± 1 kcal/mol
  CCN(C(=N)F)C(CF)SCN   ΔE -17 ± 1 kcal/mol; Ea = 59 ± 1 kcal/mol

From C=CC(=C)C(C)C(=C)F
  C=C1CCCC(F)=C1C   ΔE -26 ± 1 kcal/mol; Ea = 72 ± 1 kcal/mol
  C=C=C(C)C(=C)C=C.F   ΔE 23 ± 1 kcal/mol; Ea = 74 ± 1 kcal/mol
  C=C1C=C[C@@](C)(F)[C@H]1C   ΔE -23 ± 1 kcal/mol; Ea = 92 ± 1 kcal/mol
  C=C[C@@H]1CC=C(F)[C@H]1C   ΔE -13 ± 1 kcal/mol; Ea = 108 ± 1 kcal/mol

From CNC(Br)PN
  CNC=[PH]=[NH2+].[Br-]   ΔE 5 ± 1 kcal/mol; Ea = 13 ± 1 kcal/mol
  CNC#[PH][NH3+].[Br-]   ΔE 45 ± 1 kcal/mol; Ea = 57 ± 1 kcal/mol
  C/N=C\Br.NP   ΔE 26 ± 1 kcal/mol; Ea = 63 ± 1 kcal/mol